[1,3] hydrogen shift, calculated (gas phase, no zero-point energy; closed-shell steps only; from a machine-learned potential, ±3 kJ/mol)

barrier, reaction energy in kJ/mol
- CC(=O)CNC(F)ON → C/C(O)=C\NC(F)ON: 284, +47
- CC(C=O)C1(Cl)CC1 → C/C(=C/O)C1(Cl)CC1: 298, +23
- CC[C@](F)(Cl)O[C@@H](C)C=O → CCC(F)(Cl)O/C(C)=C/O: 305, +40
- CCCC/C(C)=N/CC(=O)Cl → CCCC/C(C)=N/C=C(/O)Cl: 310, +63
- O=C1NCN2CC12 → OC1=C2CN2CN1: 338, +243